Easiest reactions found, calculated (electronic energies, gas phase; products apart; ±0.019 eV)

Reactant: C=C=CP(C)C
Product: C#CC.C=PC
Barrier: 1.99 eV
Reaction energy: 1.37 eV

Reactant: C=C=CP(C)C
Product: C=CC#P(C)C
Barrier: 2.62 eV
Reaction energy: 1.64 eV

Reactant: C=C=CP(C)C
Product: C#CCP(C)C
Barrier: 3.20 eV
Reaction energy: 0.05 eV

Reactant: C=C=CP(C)C
Product: C=C(C)/C=P\C
Barrier: 3.53 eV
Reaction energy: -0.32 eV

Reactant: C=C=CP(C)C
Product: C.C#C/C=P\C
Barrier: 3.58 eV
Reaction energy: 1.04 eV